O=S(=O)(Cl)CC1CO1 with 5 partners: lowest computed barriers found (gas phase, electronic energies; relative to the pair in contact; products in contact; ±0.8 kcal/mol)

| partner | products | barrier (kcal/mol) | reaction energy (kcal/mol) |
|---|---|---|---|
| methanethiolate | CSS(=O)(=O)CC1CO1.[Cl-] | 9.0 | -26.2 |
| methoxymethyl cation | C=O.C[O+]1CC1CS(=O)(=O)Cl | 51.3 | 6.6 |
| chloride | O=S(=O)(Cl)CC([O-])CCl | 17.4 | 10.5 |
| acetate | CC(=O)OS(=O)(=O)CC1CO1.[Cl-] | 13.3 | -4.7 |
| acetaldehyde enolate | C=CO.O=S([O-])(Cl)=CC1CO1 | 2.8 | -7.2 |